Easiest reactions found, calculated (gas phase, no zero-point energy; reactants and products apart; closed-shell steps only)

FC1=NOCB1.F[C@@H]1CO[C@@H]1Br

| product | barrier (kcal/mol) | reaction energy (kcal/mol) |
|---|---|---|
| FC1=[BH-]CO[N+]12C(F)COC2Br | 63.0 ± 0.8 | 10.2 ± 0.9 |

CC(=S)/N=C\Br.C[C@@H]1S[C@@H]2CN12

| product | barrier (kcal/mol) | reaction energy (kcal/mol) |
|---|---|---|
| C/C(S)=N/[C@H](Br)[C@@H]1[C@H]2S[C@@H](C)N12 | 38.5 ± 0.8 | -24.0 ± 0.8 |
| C/C(S)=N/[C@H](Br)C[C@@H]1S[C@@H]2CN12 | 42.0 ± 0.8 | -20.3 ± 0.8 |
| C/C(=N/CBr)S[C@@H]1[C@H]2S[C@@H](C)N12 | 49.9 ± 0.9 | -18.1 ± 0.9 |
| C/C(=N/CBr)SC[C@@H]1S[C@@H]2CN12 | 54.3 ± 0.8 | -13.3 ± 0.8 |

CCC(C)(OF)SC

| product | barrier (kcal/mol) | reaction energy (kcal/mol) |
|---|---|---|
| CCC(C)(F)OSC | 16.1 ± 0.7 | -67.9 ± 0.6 |
| CCOC(C)(F)SC | 33.4 ± 0.7 | -72.2 ± 0.6 |
| C=S.CCC(C)=O.F | 36.1 ± 2.1 | -48.7 ± 0.6 |
| C=C(CC)SC.OF | 59.3 ± 0.6 | 22.6 ± 0.6 |